Calculated reaction energies (gas phase, electronic energies; relative to separate molecules; from a machine-learned potential, ±0.8 kcal/mol)

**C=CO.C=Cc1ccc(F)cc1**

| product | reaction energy (kcal/mol) | kind |
|---|---|---|
| CC(CC=O)c1ccc(F)cc1 | -31.1 | addition |
| O[C@H]1CC=C2C=CC(F)=C[C@@H]2C1 | -13.4 | [4+2] cycloaddition |
| C=C[C@@]12C=C[C@@](F)(C=C1)[C@H](O)C2 | 4.1 | [4+2] cycloaddition |
| C=CC1=C[C@H]2C[C@@H](O)[C@@H]1C=C2F | 0.8 | [4+2] cycloaddition |
| C=CC1=C[C@H]2C(F)=C[C@@H]1C[C@H]2O | 1.2 | [4+2] cycloaddition |
| C=CC1=CCC(F)(CC=O)C=C1 | -1.2 | addition |
| C=CC1(CC=O)C=CC(F)=CC1 | 7.1 | addition |
| C=COCCc1ccc(F)cc1 | -14.6 | addition |
| C=C(O)C1C=C(F)C=C/C1=C/C | 3.1 | addition |
| C=C[C@@]1(CC=O)C=C[C@@H](F)C=C1 | 8.1 | addition |
| C=C(O)C/C=C1\C=CC(F)=CC1 | 4.9 | addition |

**O=CC1=C(C(=O)F)NN1**

| product | reaction energy (kcal/mol) | kind |
|---|---|---|
| N=C(C=O)C(=N)C(=O)F | -29.8 | ring opening |
| O=CC1N=[NH+]/C1=C(\[O-])F | 18.2 | [1,2] hydrogen shift |
| [O-]/C=C1[NH+]=NC\1=C(/O)F | 30.3 | [1,4] hydrogen shift |
| O=C(F)C1N=[NH+]/C1=C/[O-] | 17.5 | [1,2] hydrogen shift |
| O=C(F)C1=NN/C1=C\O | 5.8 | [1,5] hydrogen shift |